Calculated start, saddle point and product (gas phase, electronic energies; ±0.02 eV)

ClC1=C=CSCO1 → C=O.S=CC#CCl (retro-[4+2] cycloaddition)

Reactant (Å):
Cl 1.0 -1.2 -2.6
C 0.2 -0.6 -1.2
C -0.5 0.6 -1.2
C -0.6 1.5 -0.2
S 0.7 1.1 1.1
C 0.2 -0.6 1.1
O 0.3 -1.3 -0.1
H -1.3 2.2 -0.0
H 0.8 -1.1 1.8
H -0.9 -0.7 1.4

Transition state (Å), 1.62 eV above it:
Cl 2.0 -1.8 -1.6
C 0.7 -1.1 -0.9
C -0.5 -1.3 -0.6
C -1.4 -0.6 0.2
S -0.9 0.1 1.6
C 0.6 1.3 0.3
O 1.4 0.5 -0.4
H -2.5 -0.5 -0.2
H -0.2 1.8 -0.2
H 1.0 1.7 1.2

Product (Å), at 0.58 eV:
Cl 1.5 -1.6 -2.0
C 0.2 -1.3 -1.1
C -0.7 -1.1 -0.4
C -1.8 -0.8 0.4
S -1.9 0.4 1.6
C 1.4 1.5 0.2
O 2.3 1.2 -0.5
H -2.7 -1.4 0.2
H 0.5 2.0 -0.1
H 1.4 1.2 1.3

Bond lengths, start to saddle to product (Å; atoms in order): C2–O7 1.34, 1.87, 3.35; S5–C6 1.81, 2.36, 3.68


CC/C(N)=N/C(=S)NC → CCC(=N)/N=C(\S)NC ([1,5] hydrogen shift)

Reactant (Å):
C 2.3 -0.8 -1.8
C 1.6 0.5 -1.8
C 0.2 0.4 -1.1
N -0.8 0.4 -2.0
N 0.2 0.3 0.2
C -1.0 0.1 0.9
S -2.6 -0.1 0.4
N -0.7 0.0 2.2
C -1.7 -0.2 3.3
H 1.8 -1.5 -2.3
H 3.3 -0.7 -2.2
H 2.4 -1.1 -0.7
H 1.5 0.9 -2.8
H 2.1 1.3 -1.2
H -0.7 0.5 -3.0
H -1.8 0.2 -1.6
H 0.3 0.1 2.4
H -2.2 -1.1 3.1
H -2.4 0.6 3.2
H -1.1 -0.2 4.2

Transition state (Å), 1.65 eV above it:
C 2.7 -0.3 -1.9
C 1.5 0.7 -1.7
C 0.4 -0.0 -1.1
N -0.6 -0.6 -1.9
N 0.3 0.0 0.2
C -0.9 0.0 0.8
S -2.4 0.3 0.1
N -0.9 -0.0 2.2
C -2.0 0.0 3.0
H 2.3 -1.2 -2.6
H 3.5 0.2 -2.4
H 3.0 -0.7 -1.0
H 1.2 1.0 -2.7
H 1.9 1.5 -1.1
H -1.6 0.1 -1.3
H -0.9 -1.4 -1.4
H 0.1 -0.1 2.6
H -2.8 -0.6 2.7
H -2.4 1.1 3.1
H -1.7 -0.3 4.0

Product (Å), at 0.95 eV:
C 2.7 0.2 -1.6
C 1.3 0.6 -1.9
C 0.2 -0.3 -1.4
N -0.5 -1.0 -2.2
N 0.2 -0.5 0.0
C -0.8 -0.3 0.7
S -2.4 0.4 0.2
N -0.8 -0.5 2.1
C -1.7 0.0 3.0
H 2.9 -0.8 -2.1
H 3.4 0.9 -1.9
H 2.8 0.0 -0.5
H 1.1 0.8 -2.9
H 1.1 1.6 -1.4
H -2.0 0.4 -1.1
H -1.1 -1.7 -1.7
H 0.1 -0.7 2.4
H -2.7 -0.3 2.8
H -1.7 1.1 3.0
H -1.5 -0.3 4.0

Bond lengths, start to saddle to product (Å; atoms in order): N4–H15 1.00, 1.36, 2.36; S7–H15 3.89, 1.61, 1.34